Computed reactions, easiest found (electronic energies, gas phase; relative to separate molecules; from a machine-learned potential, ±0.7 kcal/mol)

{"reactant": "BC.OC/C=C/CCl", "reactions_kcal_mol": [{"product": "CBC(CCl)CCO", "reaction_energy": -32.2, "barrier": -3.5, "type": "addition"}, {"product": "CBC(CO)CCCl", "reaction_energy": -32.6, "barrier": -2.0, "type": "addition"}, {"product": "B[C@H](CCl)[C@H](C)CO", "reaction_energy": -21.8, "barrier": 14.9}]}
{"reactant": "BC.CC(=O)C/C=C/CCl", "reactions_kcal_mol": [{"product": "B[C@H](CCl)[C@H](C)CC(C)=O", "reaction_energy": -20.7, "barrier": 15.7}]}
{"reactant": "BC.ClC/C=C/c1cccs1", "reactions_kcal_mol": [{"product": "CBC(CCl)Cc1cccs1", "reaction_energy": -30.3, "barrier": -0.2, "type": "addition"}, {"product": "CBC(/C=C1\\CC=CS1)CCl", "reaction_energy": -14.1, "barrier": 23.3, "type": "addition"}, {"product": "C[BH-]1C2C=CC(/C=C/CCl)[S+]12", "reaction_energy": -16.9, "barrier": 34.9}, {"product": "CBC1(/C=C/CCl)C=CCS1", "reaction_energy": -7.5, "barrier": 38.1, "type": "addition"}]}